Isomers, calculated energies in kcal/mol (gas phase, no zero-point energy; best shapes found; ±0.6 kcal/mol)

| isomer | energy |
|---|---|
| CC(/C=C/S)=C\SCO | 0.0 |
| C/C(=C\SCO)CC=S | 4.1 |
| CC1=C[C@H](S)[C@H]1SCO | 8.8 |
| C/C(=C\CS)[CH-]/[S+]=C\O | 35.5 |

| isomer | energy |
|---|---|
| CCNC(=[NH2+])C([S-])OC | 0.0 |
| CCNC(N)(C=S)OC | 5.3 |
| CCN1[C@H](S)[C@@]1(N)OC | 15.9 |

| isomer | energy |
|---|---|
| C=C1S[C@]2(C)CC[C@]12F | 0.0 |
| C=C1CCC1(F)C(C)=S | 3.8 |
| C=C(S)C1(F)CCC1=C | 7.3 |
| C=C=CC/C(F)=C(/C)S | 15.2 |
| C[C@]1(S)CC2=CC[C@]21F | 36.7 |

| isomer | energy |
|---|---|
| CC1=NN=C(C)C(OCN)O1 | 0.0 |
| C=C1NN=C(C)OC1OCN | 9.1 |
| C=C1N=N[C@@H](C)[C@@H](OCN)O1 | 19.5 |
| CC(=O)/N=N/C/C=C\OCN | 22.9 |
| CC1=NN2C[C@H]2[C@@H](OCN)O1 | 24.0 |
| CC1N=NCC=C(OCN)O1 | 26.1 |